Computed barriers and reaction energies (gas phase, electronic energies; reactants and products apart; closed-shell steps only; from a machine-learned potential)

O[C@]1(O[NH2:1])[C@@H](Cl)ON[C:2]1=[O:3] → O[C@@]12O[NH:1][C@:2]1([OH:3])NO[C@@H]2Cl (rearrangement): broken N1-H4; formed N1-C2, O3-H4; reaction energy +14.6 ± 0.7 kcal/mol, barrier 51.8 ± 0.7 kcal/mol

NO[C@]1(O)C(=[O:1])[NH:2]O[C@@H]1Cl → NO[C@]1(O)C([OH:1])=[N:2]O[C@@H]1Cl ([1,3] hydrogen shift): broken N2-H3; formed O1-H3; reaction energy +4.5 ± 0.7 kcal/mol, barrier 54.4 ± 0.7 kcal/mol

N[O:1][C@:2]1([OH:3])C(=O)NO[C@@H]1Cl → N[OH:1].O=C1NOC(Cl)[C:2]1=[O:3] (fragmentation): broken O1-C2, O3-H4; formed O1-H4; reaction energy +19.7 ± 0.7 kcal/mol, barrier 54.7 ± 0.7 kcal/mol

---

CC(C)(C)C[CH2:3][CH:1](C)[F:2] → CC(C)(C)C/[CH:3]=[CH:1]/C.[FH:2] (loss of hydrogen fluoride): broken C1-F2, C3-H4; formed F2-H4; reaction energy +14.5 ± 0.6 kcal/mol, barrier 59.9 ± 0.6 kcal/mol

CC(C)(C)CC[CH:2]([CH3:1])[F:3] → CC(C)(C)CC[CH:2]=[CH2:1].[FH:3] (loss of hydrogen fluoride): broken C1-H4, C2-F3; formed F3-H4; reaction energy +17.5 ± 0.6 kcal/mol, barrier 60.5 ± 0.6 kcal/mol

---

C[C@H]1[C@H](N)C[PH:3]1.SCS[CH:2]=[CH2:1] → C[C@H]1[C@H](N)C[P:3]1[C@H:2](SCS)[CH3:1] (addition): broken P3-H4; formed C1-H4, C2-P3; reaction energy -27.4 ± 0.8 kcal/mol, barrier 38.0 ± 0.8 kcal/mol

C[C@H]1[C@H](N)C[PH:3]1.SCS[CH:2]=[CH2:1] → C[C@H]1[C@H](N)C[P:3]1[CH2:1][CH2:2]SCS (addition): broken P3-H4; formed C1-P3, C2-H4; reaction energy -25.1 ± 0.8 kcal/mol, barrier 45.1 ± 0.8 kcal/mol

---

C[C:1](C(CCl)[PH2:3])=[NH:2] → C[C@@:1]1([NH2:2])[C@H](CCl)[PH:3]1 (rearrangement): broken P3-H4; formed C1-P3, N2-H4; reaction energy +2.2 ± 0.5 kcal/mol, barrier 34.5 ± 0.5 kcal/mol

CC(=[NH:1])[CH:2](P)CCl → C/C([NH2:1])=[C:2](/P)CCl ([1,3] hydrogen shift): broken C2-H3; formed N1-H3; reaction energy -0.6 ± 0.5 kcal/mol, barrier 66.3 ± 0.5 kcal/mol

PC(CCl)[C:2]([CH3:1])=[NH:3] → PC(CCl)[C:2]#[N:3].[CH4:1] (loss of methane): broken C1-C2, N3-H4; formed C1-H4; reaction energy +7.7 ± 0.5 kcal/mol, barrier 102.9 ± 0.5 kcal/mol

---

C(/C[SiH3:2])=N/[NH2:1] → C1=N[NH:1][SiH2:2]C1.[H:3][H:4] (loss of hydrogen): broken N1-H3, Si2-H4; formed N1-Si2, H3-H4; reaction energy -0.9 ± 0.3 kcal/mol, barrier 49.8 ± 0.4 kcal/mol

N/[N:1]=C\[CH2:2][SiH3:3] → N[N:1](C=[CH2:2])[SiH3:3] ([1,3] shift of a group): broken C2-Si3; formed N1-Si3; reaction energy -3.7 ± 0.3 kcal/mol, barrier 50.0 ± 0.4 kcal/mol

C(=N/[NH2:1])/[CH2:2][SiH3:3] → C(N=[NH:1])=[CH2:2].[SiH4:3] (fragmentation): broken N1-H4, C2-Si3; formed Si3-H4; reaction energy +35.0 ± 0.3 kcal/mol, barrier 62.0 ± 0.3 kcal/mol

N/[N:1]=C\C[SiH3:2] → N/[NH+:1]=C\C[SiH2-:2] ([1,4] hydrogen shift): broken Si2-H3; formed N1-H3; reaction energy +35.9 ± 0.4 kcal/mol, barrier 69.0 ± 0.4 kcal/mol

[SiH3][CH2:2]/C=N\[NH2:1] → [H:3][H:4].[SiH3]/[CH:2]=C\N=[NH:1] (loss of hydrogen): broken N1-H3, C2-H4; formed H3-H4; reaction energy +39.4 ± 0.3 kcal/mol, barrier 70.9 ± 0.4 kcal/mol

---

CC#CC(/C=[CH:2]/C)=[CH2:1] → CC#CC1=C[CH:2](C)[CH2:1]1 (ring closure (ring of 4)): formed C1-C2; reaction energy +9.6 ± 0.3 kcal/mol, barrier 44.3 ± 0.3 kcal/mol

C/C=C/C(C#C[CH3:2])=[CH2:1] → C/C=C/C(=C=C=[CH2:2])[CH3:1] ([1,5] hydrogen shift): broken C2-H3; formed C1-H3; reaction energy +11.2 ± 0.3 kcal/mol, barrier 70.6 ± 0.3 kcal/mol

CC#CC(/C=C/[CH3:2])=[CH2:1] → CC#C/C(=C/C=[CH2:2])[CH3:1] ([1,5] hydrogen shift): broken C2-H3; formed C1-H3; reaction energy -0.1 ± 0.3 kcal/mol, barrier 74.2 ± 0.3 kcal/mol